Calculated reaction energies (gas phase, no zero-point energy; products apart; closed-shell steps only; machine-learned potential)

C/C=C(\C=N)CC(C)Br

| product | reaction energy (kcal/mol) |
|---|---|
| C=C/C(=C\N)CC(C)Br | +2 ± 1 |
| C=CC/C(=C\N)C(C)Br | +3 ± 1 |
| C[C@@H]1C[C@@H](Br)C[C@H]1C=N | -12 ± 1 |

* * *

F[C@@H]1CC[C@@H]1Br

| product | reaction energy (kcal/mol) |
|---|---|
| Br.FC1C=CC1 | +24 ± 1 |
| F[C@@H]1C[C@@H]1CBr | +6 ± 1 |
| BrC1C=CC1.F | +17 ± 1 |
| FC1(Br)CCC1 | -3 ± 1 |
| F[C@H]1C[C@@H](Br)C1 | -2 ± 1 |

* * *

CC(=N)N=S

| product | reaction energy (kcal/mol) |
|---|---|
| CC12N=S1N2 | -9 ± 2 |
| C=C([NH-])N=[SH+] | +36 ± 2 |
| C=C([NH-])[NH+]=S | +17 ± 2 |
| C=C(N)N=S | +4 ± 2 |

* * *

CC(C)/C=C/CCCl

| product | reaction energy (kcal/mol) |
|---|---|
| C=C/C=C/C(C)C.Cl | +15 ± 1 |